Easiest computed reactions found for Fc1ccc(-c2ccc[nH]2)cc1, by partner (gas phase, electronic energies; reactants and products apart; from a machine-learned potential, ±1 kcal/mol)

- methyl vinyl ether → CO[C@H]1C[C@@]2(F)C=C[C@]1(c1ccc[nH]1)C=C2 (barrier 39.0 kcal/mol, reaction energy +3.2 kcal/mol)
- hydroxyborane → OB[C@H]1C=C[C@H](c2ccc(F)cc2)N1 (barrier 40.9 kcal/mol, reaction energy -4.1 kcal/mol)
- formic acid → Fc1ccc(C2=NC=CC2)cc1.O=CO (barrier 27.9 kcal/mol, reaction energy +13.5 kcal/mol)
- phosphaethene → FC1=C[C@H]2PC[C@@H]1C=C2c1ccc[nH]1 (barrier 18.4 kcal/mol, reaction energy -7.7 kcal/mol)
- hydrogen bromide → Fc1ccc(C2(Br)CC=CN2)cc1 (barrier 17.1 kcal/mol, reaction energy +3.9 kcal/mol)